Lowest calculated barriers found (gas phase, electronic energies; relative to the pair in contact; products in contact; closed-shell steps only)

COCN=C=S.C[S-]
* COC/N=C(/[S-])SC, ΔE -13.8 ± 0.6 kcal/mol, activation energy 2.7 ± 0.6 kcal/mol  (addition)
* CC=O.CS.N#C[S-], ΔE -35.6 ± 0.6 kcal/mol, activation energy 56.3 ± 2.1 kcal/mol  (loss of methanethiol)


C=C[O-].CC(=O)OCN=C=S
* C=CO/C([S-])=N\COC(C)=O, ΔE -19.1 ± 0.8 kcal/mol, activation energy 1.4 ± 0.8 kcal/mol  (addition)
* C=COCOC(C)=O.N#C[S-], ΔE -31.4 ± 0.8 kcal/mol, activation energy 14.4 ± 0.8 kcal/mol  (substitution at carbon)


CC(=O)[O-].FC(F)(F)CN=C=S
* CC(=O)O/C([S-])=N\CC(F)(F)F, ΔE 0.9 ± 0.9 kcal/mol, activation energy 6.5 ± 0.8 kcal/mol  (addition)
* CC(=O)OCC(F)(F)F.N#C[S-], ΔE -10.8 ± 0.9 kcal/mol, activation energy 33.2 ± 0.8 kcal/mol  (substitution at carbon)


COCN=C=S.[Cl-]
* COCCl.N#C[S-], ΔE -1.4 ± 0.5 kcal/mol, activation energy 16.3 ± 0.5 kcal/mol  (substitution at carbon)
* C=O.CCl.N#C[S-], ΔE 3.5 ± 0.5 kcal/mol, activation energy 69.2 ± 0.5 kcal/mol  (loss of chloromethane)


N#Cc1ccc(CN=C=S)cc1.[Br-]
* S=C=NCc1ccc(Br)cc1.[C-]#N, ΔE 44.8 ± 1.0 kcal/mol, activation energy 77.6 ± 0.9 kcal/mol  (substitution at carbon)


CC(=O)CN=C=S.[N-]=[N+]=[N-]
* CC(=O)C/N=C(/[S-])N=[N+]=[N-], ΔE 2.3 ± 0.7 kcal/mol, activation energy 18.8 ± 0.8 kcal/mol  (addition)